Calculated reactions, lowest barriers found (gas phase, no zero-point energy; products apart; closed-shell steps only)

reaction, barrier, reaction energy (kJ/mol)
CC(=O)/C(F)=N\C#N>>N=C1CC(=O)C(F)=N1,281 ± 3,-40 ± 2
CC(=O)/C(F)=N\C#N>>C=C1OC1(F)N=C=N,281 ± 3,150 ± 2
CC(=O)/C(F)=N\C#N>>C=C(O)/C(F)=N\C#N,300 ± 2,18 ± 2
CC(=O)/C(F)=N\C#N>>C[C@]12N=C=N[C@@]1(F)O2,316 ± 2,309 ± 2
CC(=O)/C(F)=N\C#N>>CN=C=NC(F)=C=O,393 ± 9,151 ± 2
COCC(N)(O)CN>>COCC(=O)CN.N,178 ± 2,55 ± 2
COCC(N)(O)CN>>COCC(=N)CN.O,223 ± 2,65 ± 2
COCC(N)(O)CN>>CO/C=C(/N)CN.O,229 ± 2,82 ± 2
COCC(N)(O)CN>>COC/C(O)=C/N.N,291 ± 2,82 ± 2
COCC(N)(O)CN>>COCC(=N)O.[CH2-][NH3+],304 ± 2,333 ± 2
COCC(N)(O)CN>>CO/C=C(\O)CN.N,313 ± 2,87 ± 2
COCC(N)(O)CN>>CN.COCC(N)=O,359 ± 2,11 ± 2
C#C[C@H]([SiH3])[C@@H](C)C(=N)CC>>C/C=C(/CC)NC=C=C[SiH3],181 ± 3,20 ± 3
C#C[C@H]([SiH3])[C@@H](C)C(=N)CC>>C=C1[SiH2][C@@H]1[C@@H](C)C(=N)CC,241 ± 9,17 ± 3
C#C[C@H]([SiH3])[C@@H](C)C(=N)CC>>C#C[C@H]([SiH3])[C@@H](C)/C(N)=C\C,284 ± 3,17 ± 3
C#C[C@H]([SiH3])[C@@H](C)C(=N)CC>>C#CC([SiH3])CC.CCC#N,418 ± 3,20 ± 3
NC(O)CCO>>N.O=CCCO,168 ± 2,47 ± 2
NC(O)CCO>>N=CCCO.O,235 ± 2,53 ± 2
NC(O)CCO>>N/C=C\CO.O,255 ± 2,67 ± 2
NC(O)CCO>>N/C=C/CO.O,270 ± 2,71 ± 2
NC(O)CCO>>N.O/C=C\CO,296 ± 2,78 ± 2
NC(O)CCO>>C=CC(N)O.O,300 ± 2,66 ± 2
NC(O)CCO>>CCO.NC=O,345 ± 2,10 ± 2
NC(O)CCO>>N.O/C=C/CO,345 ± 2,88 ± 2
NC(O)CCO>>C=O.CC(N)O,393 ± 2,87 ± 2
NC(O)CCO>>NC(O)CC=O.[H][H],395 ± 2,103 ± 2